[1,3] hydrogen shift, calculated (electronic energies, gas phase; closed-shell steps only; machine-learned potential, ±0.6 kcal/mol)

barrier, reaction energy in kcal/mol
O=C1CC2(S)CC1=NN2 → O=C1CC2([S-])CC1=N[NH2+]2: 37, 20
C=COC([SiH3])/C=C/C(N)=O → C=COC([SiH3])/C=C/C(=N)O: 52, 12
O=C1CC=CCC1=S → O=C1CC=CC=C1S: 54, -12
C=COC(/C=C/S(C)=O)CF → C=COC(/C=C/[S+]([CH2-])O)CF: 54, 32
C=C(C[SiH3])PC1CB1CC → C=C(C[SiH3])[PH2+]C1C=[B-]1CC: 56, 36
C=C(C)OCC(=S)Br → C=C(C)O/C=C(/S)Br: 58, 2
CN/C(=C/C(C)(C)O)CS → C/N=C(\CS)CC(C)(C)O: 59, -4
C[C@@]1(CF)C[C@H]1N=O → CC1(CF)C/C1=N/O: 63, 0
CC(N=O)OC#N → C/C(=N\O)OC#N: 65, -18
C/N=C(\C)C(O)COC → CN/C(C)=C(/O)COC: 66, 7
CC(=C/Cl)/C(=C/N)CN → C/C(=C/Cl)C(C=N)CN: 68, 3
Cn1onc(N)c1=N → Cn1o[nH]c(=N)c1=N: 70, 18
C#CNSC(=N)CC → C#CNS/C(N)=C/C: 70, 6
C=COC(C=C)C=O → C=CO/C(C=C)=C/O: 74, 5
CN=C=C1C=NC1 → C/N=C/C1=CN=C1: 79, 22